Calculated relative energies of isomers, kJ/mol (gas phase, electronic energies; best shapes found; from a machine-learned potential)

isomer,energy
O=C1N/C(=C/O)CCO1,0
O=C1N=C(CO)CCO1,17 ± 3
O=C=NC(CO)CC=O,26 ± 3
C=C/C(CO)=N\C(=O)O,35 ± 3
OCC1=CCOC(O)=N1,57 ± 3
O=C=N/C(=C\CO)CO,70 ± 3
O=CC/C(CO)=N\C=O,89 ± 3

isomer,energy
N=C=NC/C(=N\S)OCSN,0
N=C=NC/C(=N/S)OCSN,7 ± 3
C=C(OCSN)N(S)NC#N,146 ± 3

isomer,energy
CC(CC#N)CC=N,0
C[C@H]1C[C@H](N)[C@H]1C#N,30 ± 2
C[C@@H]1C=C=N[C@H](N)C1,180 ± 2

isomer,energy
C=CC1CCC(=O)O1,0
O=C(O)CCC1=CC1,155 ± 1
O=CCCC1CC1=O,171 ± 1
O=C1CC[C@@H]2C[C@H]2O1,181 ± 1
OC1=CC[C@@H]2C[C@H]2O1,264 ± 1

isomer,energy
CN1CCCC(Cl)C1,0
CN1CCC(C)(Cl)C1,15 ± 2
C=CN(C)CC(C)Cl,75 ± 2

isomer,energy
C=C/N=C(\CCl)ON,0
C/C=N\C(=C\Cl)ON,42 ± 2
CC1[N-]/C(=C/Cl)O[NH2+]1,135 ± 2